Addition, calculated reaction energy and barrier (electronic energies, gas phase; relative to separate molecules; closed-shell steps only)

(reaction energy, barrier; kcal/mol)
C=CC#CC=O.CC1(Cl)N=C1N>>CC1(Cl)C(=N)N1CC=C=C=CO  -2.8 ± 0.8  19.7 ± 0.8
C#CC(C)(C)C.COO>>C=C(OOC)C(C)(C)C  -34.1 ± 0.4  46.7 ± 0.4
C#CB(O)O.C=CC=C>>C=C=CCC(=C)B(O)O  -16.4 ± 0.6  44.9 ± 0.6
C#CCF.Nc1ccccc1>>NC1=CCC(C=C=CF)C=C1  9.9 ± 0.8  49.3 ± 0.8
C#CCO.F>>C=C(F)CO  -28.4 ± 0.4  43.4 ± 0.3
C#CO.C=COC>>COCCC=C=O  -52.1 ± 0.3  24.5 ± 0.3